Loss of hydrogen fluoride: 4 computed examples (electronic energies, gas phase; closed-shell steps only; machine-learned potential, ±0.5 kcal/mol)

barrier in kcal/mol
C=C(N)N(NC)C(=O)F>>C=C(N)N1C(=O)N1C.F  57.8
C/C=C/C(F)F>>C=C/C=C/F.F  78.8
O=C(Cl)/N=C(\O)F>>F.O=C=NC(=O)Cl  54.7
C/C(=C\C(F)F)CO>>CC(=C=CF)CO.F  80.8